Computed reactions and their energies (gas phase, no zero-point energy; reactants and products apart; closed-shell steps only; from a machine-learned potential, ±3 kJ/mol)

From CCCC(Cl)OC[SiH2]C
→ CC/C=C/OC[SiH2]C.Cl: ΔE 88 kJ/mol
→ CCCC(Cl)O[SiH](C)C: ΔE -196 kJ/mol
→ CCCC(Cl)O[SiH2]CC: ΔE -135 kJ/mol
→ C[SiH2]COCCCCCl: ΔE 26 kJ/mol

From CCC(N)(CC)C(N)=O
→ CCC(N)(CC)C(=N)O: ΔE 49 kJ/mol
→ C/C=C(\CC)C(N)=O.N: ΔE 67 kJ/mol
→ C=C.CC/C(N)=C(\N)O: ΔE 205 kJ/mol
→ C/C=C(/N)CC.NC=O: ΔE 112 kJ/mol
→ CCC(N)CC.N=C=O: ΔE 85 kJ/mol

From CON1CO[C@H](P)C[C@H]1C
→ CON(CO)C(C)CC=P: ΔE 36 kJ/mol
→ CC1=NCOC(P)C1.CO: ΔE -96 kJ/mol
→ CON(CO)C(C)/C=C/P: ΔE 50 kJ/mol
→ C=CCC(P)OCNOC: ΔE 96 kJ/mol
→ CO[C@H](C)N1CO[C@H](P)C1: ΔE -100 kJ/mol

From CC(C)(S)CO.CC1CPC1
→ CC1C[PH2](SC(C)(C)CO)C1: ΔE 50 kJ/mol

From CC(O)(F)P.NSC1=CC1=O
→ CC(=O)P.F.NSC1=CC1=O: ΔE 28 kJ/mol
→ CC(O)(F)PCC(=C=O)SN: ΔE -193 kJ/mol
→ C[C@](O)(F)P[C@@H]1C(O)=C1SN: ΔE -30 kJ/mol

From CC(C)(N)C1(C)CC1
→ C=C(CC)C(C)(C)N: ΔE -22 kJ/mol
→ CC(C)=N.CC1CC1: ΔE 70 kJ/mol
→ C=C(C)N.CC1CC1: ΔE 86 kJ/mol